[R]c1ccccn1 with dimethylborane (addition): computed barriers for 6 substituents R (gas phase, no zero-point energy; relative to separate molecules; lowest routes found; machine-learned potential, ±0.9 kcal/mol)

R = methoxymethyl: CBC.COCc1ccccn1 → COC[C@@H]1C=C[C@@H](B(C)C)C=N1

barrier, reaction energy (kcal/mol)
R = hydroxy, 32.7, 7.1
R = methoxymethyl, 33.4, -0.5
R = propargyl, 33.6, -0.6
R = dihydroxyboryl, 35.2, 1.5
R = ethynyl, 35.6, 2.8
R = carboxy, 40.1, 5.2